Addition: 6 computed examples (gas phase, electronic energies; relative to separate molecules; machine-learned potential, ±0.03 eV)

(barrier, reaction energy; eV)
C=C=C(Br)OC.[SiH3]C/C=C/S → C=C[C@@](Br)(OC)[C@H](S)/C=C\[SiH3]: 1.41, -1.69
C/C(=C/S)CS.N=c1cc[nH]s1 → C[C@@](C=S)(CS)[C@H]1CNSC1=N: 1.42, -0.48
C=C=NC=N.CC[C@@H]1N[C@H]1C → C=C(CC[C@@H]1N[C@H]1C)/N=C\N: 2.01, -1.52
CC(=O)SS.C[SiH2]C=C=N → C/[SiH]=C\C(=N)OC(C)SS: 1.88, +0.07
C=CCC(Cl)Cl.FC1=CN=CC1 → FC1=CC=NC1CCCC(Cl)Cl: 1.28, -1.26
C/C=C(\F)Cl.O=CCC1C=C1 → C=C[C@@](F)(Cl)[C@H]1C[C@@H]1CC=O: 1.17, -2.33